Easiest reactions found, calculated (gas phase, no zero-point energy; reactants and products apart; closed-shell steps only; from a machine-learned potential)

{
  "reactant": "C=C1C[C@@H]2[C@H](C)C[C@]2(F)C1=O",
  "reactions_ev": [
    {
      "product": "C=C(F)C(=O)C(=C)C/C=C\\C",
      "reaction_energy": 0.69,
      "barrier": 2.82,
      "error": 0.09
    },
    {
      "product": "C=C1C/C(=C\\C)C(C)(F)C1=O",
      "reaction_energy": -0.26,
      "barrier": 4.63,
      "error": 0.09
    }
  ]
}

* * *

{
  "reactant": "C=C(N)C1(N)CCCN1",
  "reactions_ev": [
    {
      "product": "C=C(N)C1=NCCC1.N",
      "reaction_energy": 0.15,
      "barrier": 2.32,
      "error": 0.03,
      "type": "loss of ammonia"
    },
    {
      "product": "C=C(N)C(=N)CCCN",
      "reaction_energy": 0.37,
      "barrier": 2.33,
      "error": 0.03
    },
    {
      "product": "C[C@@]1(N)N[C@@]12CCCN2",
      "reaction_energy": 0.5,
      "barrier": 3.09,
      "error": 0.03
    },
    {
      "product": "C=C(N)C1(N)C[CH-]C[NH2+]1",
      "reaction_energy": 2.73,
      "barrier": 3.37,
      "error": 0.03,
      "type": "hydrogen shift"
    },
    {
      "product": "C=C(N)C(=N)NCCC",
      "reaction_energy": -0.02,
      "barrier": 3.69,
      "error": 0.03
    }
  ]
}

* * *

{
  "reactant": "C=C/C(=C(\\C)F)C(O)N=N",
  "reactions_ev": [
    {
      "product": "C=C/C(=C\\O)C(C)F.N#N",
      "reaction_energy": -2.28,
      "barrier": 0.78,
      "error": 0.03,
      "type": "loss of nitrogen"
    },
    {
      "product": "C=C/C([CH-][OH2+])=C(\\C)F.N#N",
      "reaction_energy": 1.13,
      "barrier": 1.5,
      "error": 0.04,
      "type": "loss of nitrogen"
    },
    {
      "product": "C=C(F)/C(=C\\C)C(O)N=N",
      "reaction_energy": 0.05,
      "barrier": 1.87,
      "error": 0.03,
      "type": "[1,5] hydrogen shift"
    }
  ]
}

* * *

{
  "reactant": "O=NCC#CCOCCl",
  "reactions_ev": [
    {
      "product": "C=C=CCN=O.O=CCl",
      "reaction_energy": -0.04,
      "barrier": 1.99,
      "error": 0.03
    },
    {
      "product": "ClCOCC1=C=CNO1",
      "reaction_energy": -0.03,
      "barrier": 2.02,
      "error": 0.03
    },
    {
      "product": "ON1CC1=C=COCCl",
      "reaction_energy": 0.79,
      "barrier": 2.26,
      "error": 0.03
    }
  ]
}

* * *

{
  "reactant": "C/C=N/C(C)(F)NC(F)=S",
  "reactions_ev": [
    {
      "product": "C/C(F)=N/C(C)SC(=N)F",
      "reaction_energy": 0.16,
      "barrier": 1.16,
      "error": 0.03,
      "type": "[3,3] sigmatropic shift"
    },
    {
      "product": "C/C=N/C(C)(F)/N=C(\\F)S",
      "reaction_energy": 0.49,
      "barrier": 1.88,
      "error": 0.03,
      "type": "[1,3] hydrogen shift"
    },
    {
      "product": "C/C=N/C(C)(F)N=C=S.F",
      "reaction_energy": 0.3,
      "barrier": 1.94,
      "error": 0.03,
      "type": "loss of hydrogen fluoride"
    },
    {
      "product": "C/C=N/C(C)=N\\C(F)=S.F",
      "reaction_energy": 0.74,
      "barrier": 1.97,
      "error": 0.03,
      "type": "loss of hydrogen fluoride"
    },
    {
      "product": "C/C(=N\\C(C)F)NC(F)=S",
      "reaction_energy": 0.14,
      "barrier": 2.12,
      "error": 0.03,
      "type": "[1,3] shift of a group"
    },
    {
      "product": "C/C=N/C(C)=N/C(F)=S.F",
      "reaction_energy": 0.75,
      "barrier": 2.33,
      "error": 0.03,
      "type": "loss of hydrogen fluoride"
    }
  ]
}

* * *

{
  "reactant": "NCOC1(N)CN1",
  "reactions_ev": [
    {
      "product": "N=C(CN)OCN",
      "reaction_energy": -1.14,
      "barrier": 1.82,
      "error": 0.02
    },
    {
      "product": "C=N.NC1(O)CN1",
      "reaction_energy": 0.72,
      "barrier": 2.37,
      "error": 0.02
    },
    {
      "product": "NC1=NC1.NCO",
      "reaction_energy": 0.82,
      "barrier": 2.47,
      "error": 0.02
    },
    {
      "product": "N.NCOC1=NC1",
      "reaction_energy": 0.85,
      "barrier": 2.83,
      "error": 0.02,
      "type": "loss of ammonia"
    }
  ]
}

* * *

{
  "reactant": "C/C(C=O)=C\\O.C/C=C\\ONC",
  "reactions_ev": [
    {
      "product": "CCC(O/C=C(\\C)C=O)ONC",
      "reaction_energy": -1.0,
      "barrier": 1.52,
      "error": 0.04,
      "type": "addition"
    },
    {
      "product": "CNOCC(C)C(C)(C=O)C=O",
      "reaction_energy": -0.88,
      "barrier": 1.58,
      "error": 0.04,
      "type": "addition"
    },
    {
      "product": "CNO[C@@H]1[C@H](C)[C@@H](O)[C@@]1(C)C=O",
      "reaction_energy": -0.67,
      "barrier": 1.87,
      "error": 0.09,
      "type": "[2+2] cycloaddition"
    }
  ]
}

* * *

{
  "reactant": "CNC(O)COC(=O)F",
  "reactions_ev": [
    {
      "product": "CN1[C@@H](O)CO[C@@]1(O)F",
      "reaction_energy": 0.02,
      "barrier": 1.67,
      "error": 0.03
    },
    {
      "product": "CN.O=CCOC(=O)F",
      "reaction_energy": 0.78,
      "barrier": 1.75,
      "error": 0.03,
      "type": "loss of methylamine"
    },
    {
      "product": "CN[C@@H]1CO[C@@](O)(F)O1",
      "reaction_energy": 0.1,
      "barrier": 1.96,
      "error": 0.03
    },
    {
      "product": "C=C(O)NC.O=C(O)F",
      "reaction_energy": 0.39,
      "barrier": 2.38,
      "error": 0.03
    },
    {
      "product": "C/N=C/COC(=O)F.O",
      "reaction_energy": 0.53,
      "barrier": 2.49,
      "error": 0.03,
      "type": "loss of water"
    },
    {
      "product": "CNC(C)=O.O=C(O)F",
      "reaction_energy": -0.67,
      "barrier": 2.69,
      "error": 0.03
    },
    {
      "product": "CNC=O.COC(=O)F",
      "reaction_energy": -0.01,
      "barrier": 3.06,
      "error": 0.03
    }
  ]
}